Calculated relative energies of isomers, kcal/mol (gas phase, electronic energies; best shapes found; from a machine-learned potential)

CC1=CCC(P)C(N)=[N+]1[S-] < CC(=C/CC=P)/C(N)=N/S < CC1=CC[C@H](P)[C@]1(N)N=S < CC12C3CC(P)C1(N)[N+]32[S-]
0.0, 20.3 ± 2.1, 27.7 ± 2.1, 44.8 ± 2.1

O=C(Br)/C=N/CC(=S)Cl < O=C(Br)/C(Cl)=N/CC=S < O=C(Br)/C(Cl)=N\CC=S < O=C(Br)C(Cl)/N=C\C=S < O=C(Br)C(Cl)/N=C1\CS1 < O=C(Br)C(Cl)N1CC1=S < O[C@]1(Br)SC2=CN2[C@@H]1Cl
0.0, 1.1 ± 0.6, 5.5 ± 0.6, 6.0 ± 0.6, 7.5 ± 0.6, 18.8 ± 0.6, 63.2 ± 0.7